Computed activation energies (gas phase, electronic energies; closed-shell steps only)

reactant: BCC(=C)N(C)OC
product: BC/C(C)=N/C.C=O
barrier: 1.44 ± 0.03 eV

reactant: BCC(=C)N(C)OC
product: BCC(=C)NC.C=O
barrier: 2.05 ± 0.09 eV

---

reactant: CCC1=C([SiH3])NC1
product: C=C(CC)C(=N)[SiH3]
barrier: 1.35 ± 0.02 eV

reactant: CCC1=C([SiH3])NC1
product: CCC1=C([SiH2-])[NH2+]C1
barrier: 2.70 ± 0.02 eV

reactant: CCC1=C([SiH3])NC1
product: CCC1=CN([SiH3])C1
barrier: 3.11 ± 0.02 eV

---

reactant: CCC#C/C=N/C
product: CC=C=C=CNC
barrier: 2.58 ± 0.02 eV

reactant: CCC#C/C=N/C
product: CNC=C=C1CC1
barrier: 3.20 ± 0.02 eV

reactant: CCC#C/C=N/C
product: C=NC=C=CCC
barrier: 3.58 ± 0.03 eV

reactant: CCC#C/C=N/C
product: C=C=C(C)/C=N/C
barrier: 3.64 ± 0.09 eV